Lowest calculated barriers found (gas phase, no zero-point energy; products apart; closed-shell steps only; machine-learned potential)

Reactions of O=C1CC(F)C(=O)O1
- F.O=C1C=CC(=O)O1: barrier 61.1 ± 0.6 kcal/mol   ΔE = +6.2 ± 0.6 kcal/mol  (loss of hydrogen fluoride)
- O=C=CC(F)C(=O)O: barrier 64.9 ± 0.6 kcal/mol   ΔE = +21.6 ± 0.6 kcal/mol
- O=C=C(F)CC(=O)O: barrier 76.1 ± 0.6 kcal/mol   ΔE = +33.4 ± 0.6 kcal/mol
- O=C1OC(O)=CC1F: barrier 79.6 ± 0.6 kcal/mol   ΔE = +19.6 ± 0.6 kcal/mol  ([1,3] hydrogen shift)
- O=C1C[C@@H]2O[C@]2(F)O1: barrier 79.9 ± 0.6 kcal/mol   ΔE = +26.9 ± 0.6 kcal/mol
- O=C1CC(F)=C(O)O1: barrier 88.1 ± 0.6 kcal/mol   ΔE = +24.0 ± 0.6 kcal/mol  ([1,3] hydrogen shift)

Reactions of O=C1C[C@@H]([C@@H]2CO2)C(=O)O1
- CC(=O)C1CC(=O)OC1=O: barrier 60.6 ± 2.1 kcal/mol   ΔE = -29.1 ± 0.4 kcal/mol
- O=CCC1CC(=O)OC1=O: barrier 63.8 ± 2.1 kcal/mol   ΔE = -23.9 ± 0.4 kcal/mol
- O=C1C[C@@H]([C@@H]2[CH-][OH+]2)C(=O)O1: barrier 75.5 ± 0.4 kcal/mol   ΔE = +67.0 ± 0.4 kcal/mol  ([1,2] hydrogen shift)

Reactions of N#CC1CC(=O)OC1=O
- N#CC(=C=O)CC(=O)O: barrier 72.2 ± 0.6 kcal/mol   ΔE = +19.4 ± 0.6 kcal/mol
- N#CC1=C(O)OC(=O)C1: barrier 74.3 ± 0.6 kcal/mol   ΔE = +11.5 ± 0.6 kcal/mol  ([1,3] hydrogen shift)
- O=C1CC=C=NC(=O)O1: barrier 82.7 ± 0.7 kcal/mol   ΔE = +48.2 ± 0.6 kcal/mol  ([1,3] shift of a group)

Reactions of COC(=O)C1CC(=O)OC1=O
- CO.O=C=C1CC(=O)OC1=O: barrier 66.9 ± 0.5 kcal/mol   ΔE = +37.8 ± 0.4 kcal/mol  (loss of methanol)
- COC(=O)C(C=C=O)C(=O)O: barrier 67.6 ± 0.5 kcal/mol   ΔE = +25.0 ± 0.5 kcal/mol
- COC(=O)C1=C(O)OC(=O)C1: barrier 74.6 ± 0.5 kcal/mol   ΔE = +7.2 ± 0.5 kcal/mol  ([1,3] hydrogen shift)